Isomers by computed energy, kcal/mol (electronic energies, gas phase; best shapes found; machine-learned potential, ±0.6 kcal/mol)

CC(=O)/C(=C/O)CN < C/C(O)=C(/C=O)CN < CC(=O)/C(=C\O)CN < CC(=O)C(C=O)CN < C/C(O)=C(\C=O)CN < C[C@@]1(O)NC[C@H]1C=O < C[C@@]1(O)NC[C@@H]1C=O < C=C1O[C@@H](O)[C@@H]1CN
0.0, 0.8, 1.3, 3.6, 3.9, 16.8, 17.3, 26.8